Calculated reactions and barriers (electronic energies, gas phase; reactants and products apart; closed-shell steps only; machine-learned potential)

BrC1=[N:1]CN[CH2:2]1.C#CC(C)[C:3]#[CH:4]>>C#CC(C)/[CH:3]=[CH:4]/[N:1]1CN[CH:2]=C1Br
broken C2–H5; formed N1–C4, H5–C3
reaction energy -27.7 ± 0.8 kcal/mol   barrier 44.2 ± 0.8 kcal/mol

O=C(ON=S)[N:1]1[CH2:2][CH2:3][O:4]1>>O=C(ON=S)[N:1]=[CH2:2].[CH2:3]=[O:4]
broken N1–O4, C2–C3
reaction energy -21.8 ± 0.6 kcal/mol   barrier 42.4 ± 2.1 kcal/mol

C/[CH:2]=[CH:1]\C#N.CC(C=[CH2:4])=[CH2:3]>>CC1=C[CH2:4][C@H:1](C#N)[C@H:2](C)[CH2:3]1
formed C1–C4, C2–C3
reaction energy -43.0 ± 0.7 kcal/mol   barrier 22.7 ± 0.7 kcal/mol

C1=[CH:3]C[CH:4]=C1.C=CC[C:2](C)=[CH2:1]>>C=CC[C@:2]1(C)[CH2:1][C@@H:4]2C=C[C@H:3]1C2
formed C1–C4, C2–C3
reaction energy -25.4 ± 0.4 kcal/mol   barrier 20.9 ± 0.5 kcal/mol

C1=[CH:3]C[CH:4]=C1.C=C(C)C[CH:1]=[CH2:2]>>C=C(C)C[C@H:1]1[CH2:2][C@H:4]2C=C[C@@H:3]1C2
formed C1–C3, C2–C4
reaction energy -28.1 ± 0.5 kcal/mol   barrier 24.2 ± 0.4 kcal/mol

C1=C[CH:4]=C[CH2:3]1.C=CC[C:2](C)=[CH2:1]>>C=CC[CH:2](C)[CH2:1][CH:4]1C=C[CH:3]=C1
broken C3–H5; formed C1–C4, C2–H5
reaction energy -21.3 ± 0.4 kcal/mol   barrier 33.5 ± 0.5 kcal/mol

C1=C[CH:4]=[CH:3]C1.C=C[CH2:2]C(C)=[CH2:1]>>C=C/[CH:2]=C(/C)[CH2:1][CH:4]1C=CC[CH2:3]1
broken C2–H5; formed C1–C4, H5–C3
reaction energy -23.0 ± 0.4 kcal/mol   barrier 35.9 ± 0.5 kcal/mol

CCOC(C)[P:1]([CH3:2])[Br:3]>>CCOC(C)[P:1]=[CH2:2].[BrH:3]
broken P1–Br3, C2–H4; formed Br3–H4
reaction energy 44.7 ± 0.6 kcal/mol   barrier 63.2 ± 0.6 kcal/mol

CC[O:1][CH:2](P(C)Br)[CH3:3]>>CC[OH:1].CP(Br)[CH:2]=[CH2:3]
broken O1–C2, C3–H4; formed O1–H4
reaction energy 16.8 ± 0.6 kcal/mol   barrier 67.6 ± 0.6 kcal/mol

CC(P(C)Br)[O:3][CH2:2][CH3:1]>>CC(P(C)Br)[OH:3].[CH2:1]=[CH2:2]
broken C1–H4, C2–O3; formed O3–H4
reaction energy 16.3 ± 0.6 kcal/mol   barrier 69.8 ± 0.6 kcal/mol

C[Si](C)(C)/[CH:2]=C/C=[CH2:1].F[B:3](F)[F:4]>>C[Si](C)(C)[CH:2](/C=C\[CH2:1][B:3](F)F)[F:4]
broken B3–F4; formed C1–B3, C2–F4
reaction energy 26.7 ± 0.8 kcal/mol   barrier 38.0 ± 0.9 kcal/mol